Easiest reactions found, calculated (gas phase, electronic energies; products apart; ±0.03 eV)

{
  "reactant": "CC(C)C(N)(O)CC(N)=O",
  "reactions_ev": [
    {
      "product": "C=C(N)O.CC(C)C(N)=O",
      "barrier": 1.59,
      "reaction_energy": 1.06
    },
    {
      "product": "CC(C)C(=O)CC(N)=O.N",
      "barrier": 2.07,
      "reaction_energy": 0.39,
      "type": "loss of ammonia"
    },
    {
      "product": "CC(C)C(N)(O)CC(=N)O",
      "barrier": 2.09,
      "reaction_energy": 0.61,
      "type": "[1,3] hydrogen shift"
    },
    {
      "product": "CC(C)C(=N)CC(N)=O.O",
      "barrier": 2.41,
      "reaction_energy": 0.59,
      "type": "loss of water"
    },
    {
      "product": "CC(C)C(N)(O)/C=C(\\N)O",
      "barrier": 2.94,
      "reaction_energy": 1.08,
      "type": "[1,3] hydrogen shift"
    },
    {
      "product": "CC(C)C(C)(N)O.N=C=O",
      "barrier": 3.84,
      "reaction_energy": 0.85,
      "type": "loss of isocyanic acid"
    },
    {
      "product": "CCC.N=C(O)CC(N)=O",
      "barrier": 4.19,
      "reaction_energy": 0.59
    },
    {
      "product": "CC(=O)C(C)C.N.N=C=O",
      "barrier": 4.53,
      "reaction_energy": 1.13
    }
  ]
}